Lowest calculated barriers found (gas phase, no zero-point energy; products apart; closed-shell steps only)

Reactions of COC1(C=C(C)C)CC1

| product | barrier (kcal/mol) | reaction energy (kcal/mol) |
|---|---|---|
| C=C(C)/C=C(\CC)OC | 52 ± 2 | -12 ± 1 |
| C=O.CC(C)C=C1CC1 | 56 ± 1 | +22 ± 1 |
| C=C(C)C=C1CC1.CO | 70 ± 1 | +24 ± 1 |
| CC(C)=CC1=CC1.CO | 80 ± 1 | +37 ± 1 |
| COC1C(C)(C)C12CC2 | 88 ± 2 | +15 ± 1 |

Reactions of C/N=C(/N)COC(C)=O

| product | barrier (kcal/mol) | reaction energy (kcal/mol) |
|---|---|---|
| CNC(=N)COC(C)=O | 46 ± 1 | -2 ± 1 |
| CN=C=N.COC(C)=O | 96 ± 1 | +22 ± 1 |

Reactions of C=C[C@](F)(Br)[C@](C)(Cl)CC

| product | barrier (kcal/mol) | reaction energy (kcal/mol) |
|---|---|---|
| C=CC(F)(Br)C(=C)CC.Cl | 58 ± 1 | +20 ± 1 |
| C=CC(F)(Br)/C(C)=C\C.Cl | 61 ± 1 | +20 ± 1 |
| C/C=C(\F)Br.C=C(Cl)CC | 67 ± 1 | +26 ± 1 |
| C=C=C(Br)C(C)(Cl)CC.F | 77 ± 1 | +24 ± 1 |
| C=C[C@](F)(Br)[C@@H](CC)CCl | 78 ± 1 | +2 ± 1 |
| CC[C@]1(Cl)C[C@@H](C)[C@]1(F)Br | 100 ± 1 | 0 ± 1 |
| C[C@H]1CC[C@](F)(Br)[C@]1(C)Cl | 106 ± 1 | -18 ± 1 |
| CC[C@]1(Cl)CCC[C@]1(F)Br | 111 ± 1 | -18 ± 1 |

Reactions of C=C[C@H](C)[C@@](O)(P)S

| product | barrier (kcal/mol) | reaction energy (kcal/mol) |
|---|---|---|
| C/C=C/C.OC(P)=S | 37 ± 1 | +5 ± 1 |
| C=CC(C)C(P)=S.O | 42 ± 1 | +8 ± 1 |
| C=CC(C)C(=O)P.S | 45 ± 1 | +7 ± 1 |
| C/C=C/C.OC(=P)S | 49 ± 1 | +15 ± 1 |
| C=CC(C)C(=P)S.O | 50 ± 1 | +8 ± 1 |
| C[C@H]1[C@H](C)S[C@]1(O)P | 51 ± 2 | -9 ± 1 |
| C=CC(C)C(O)=P.S | 51 ± 1 | +12 ± 1 |
| C=CC(C)C(=O)S.P | 57 ± 1 | +3 ± 1 |
| C[C@H]1CCS[C@]1(O)P | 64 ± 1 | -22 ± 1 |
| C=CCC.OC(P)=S | 70 ± 1 | +8 ± 1 |